Easiest reactions found, calculated (gas phase, no zero-point energy; relative to the pair in contact; products in contact; machine-learned potential, ±2 kJ/mol)

From CC(C)CN=C=[N-].N

| product | barrier (kJ/mol) | reaction energy (kJ/mol) | kind |
|---|---|---|---|
| C[C-](C)CNC#N.N | 189 | +176 |  |
| N.[CH2-]C(C)CNC#N | 191 | +185 |  |